Loss of formaldehyde, calculated barrier and reaction energy (gas phase, electronic energies; products apart, ions in contact; closed-shell steps only; machine-learned potential)

barrier, reaction energy in kcal/mol
O=S(=O)(O)CCO | C=O.CS(=O)(=O)O | 97.6 ± 0.5 | +19.4 ± 0.5
C=CCN(CN)CO | C=CCNCN.C=O | 44.0 ± 0.6 | +19.5 ± 0.6
C=C(O)[C@](C)(F)[C@@H](C)CO | C=C(O)C(C)(F)CC.C=O | 94.7 ± 0.7 | +17.6 ± 0.7
C=C1NN[C@H](Cl)[C@]1(N=O)OC | C=O.CC1=C(N=O)C(Cl)NN1 | 55.3 ± 0.9 | -2.6 ± 0.8
CO[SiH](N)CCl | C=O.N[SiH2]CCl | 75.5 ± 0.4 | +53.1 ± 0.4
C/C=N/C(O)CO | C=O.CC/N=C\O | 52.4 ± 0.5 | +17.9 ± 0.5
OCC1=NCC1 | C=O.[C-]#[N+]CC | 77.4 ± 0.4 | +14.5 ± 0.4
OC[N+]#C/C=C\CF | C=O.[NH+]#C/C=C\CF | 25.6 ± 0.6 | +9.7 ± 0.6
CO[C@H](C)[C@](C)(CO)OCO | C=O.CO[C@H](C)[C@@](C)(O)CO | 48.2 ± 0.4 | +13.3 ± 0.4
C=C=C(CS)NOCO | C=C=C(CS)NO.C=O | 51.9 ± 0.6 | +18.9 ± 0.6
C=C(C)/C(OCO)=C(/O)S | C=C(C)C(=O)C(O)S.C=O | 40.6 ± 0.7 | +3.7 ± 0.7
CC1CCC(C)(C)N=C1CO | C=O.CC1C=NC(C)(C)CC1 | 103.6 ± 0.8 | +25.9 ± 0.8